Calculated reactions (gas phase, electronic energies; relative to separate molecules; closed-shell steps only; machine-learned potential)

reactant: C/[CH:2]=[CH:1]/c1cccs1.[FH:3]
product: C[CH2:2][CH:1](c1cccs1)[F:3]
bonds: broken F3–H4; formed C1–F3, C2–H4
barrier: 47.9 ± 0.6 kcal/mol

reactant: C/[CH:2]=[CH:1]/c1cccs1.[FH:3]
product: C[CH:2]([CH2:1]c1cccs1)[F:3]
bonds: broken F3–H4; formed C1–H4, C2–F3
barrier: 48.5 ± 0.6 kcal/mol

reactant: C/C=C/c1c[cH:1][cH:2]s1.[FH:3]
product: C/C=C/C1=C[CH:1]([F:3])[CH2:2]S1
bonds: broken F3–H4; formed C1–F3, C2–H4
barrier: 50.0 ± 0.6 kcal/mol

reactant: C/C=C/[c:1]1scc[cH:2]1.[FH:3]
product: C/C=C/[C:1]1([F:3])SC=C[CH2:2]1
bonds: broken F3–H4; formed C1–F3, C2–H4
barrier: 53.1 ± 0.6 kcal/mol

reactant: C/C=C/c1c[cH:1][cH:2]s1.[FH:3]
product: C/C=C/C1=C[CH2:1][CH:2]([F:3])S1
bonds: broken F3–H4; formed C1–H4, C2–F3
barrier: 53.6 ± 0.6 kcal/mol

reactant: C/[CH:1]=C/c1scc[cH:2]1.[FH:3]
product: C[CH:1](/C=C1\SC=C[CH2:2]1)[F:3]
bonds: broken F3–H4; formed C1–F3, C2–H4
barrier: 64.0 ± 0.7 kcal/mol

---

reactant: CO/[CH:1]=[CH:2]\C.Nc1c[cH:3]cc[cH:4]1
product: CO[C@@H:1]1[C@H:2](C)[C@@H:3]2C=C[C@H:4]1C(N)=C2
bonds: formed C1–C4, C2–C3
barrier: 37.4 ± 0.8 kcal/mol

reactant: CO/[CH:1]=[CH:2]\C.N[c:3]1cc[cH:4]cc1
product: CO[C@@H:1]1[C@H:2](C)[C@:3]2(N)C=C[C@H:4]1C=C2
bonds: formed C1–C4, C2–C3
barrier: 38.2 ± 0.8 kcal/mol

reactant: CO/[CH:1]=C\[CH3:2].N[c:3]1cccc[cH:4]1
product: CO[C@@H:1](C=[CH2:2])[C@@H:4]1C=CC=C[C@H:3]1N
bonds: broken C2–H5; formed C1–C4, H5–C3
barrier: 61.1 ± 0.8 kcal/mol

reactant: CO/C=C\[CH3:1].N[c:2]1cc[cH:3]cc1
product: CO/C=C\[CH2:1][C:2]1(N)C=C[CH2:3]C=C1
bonds: broken C1–H4; formed C1–C2, H4–C3
barrier: 65.3 ± 2.2 kcal/mol

---

reactant: CC(/C=C(/C)C=[CH2:1])=[CH2:2]
product: CC1=C[CH2:1][CH2:2]C(C)=C1
bonds: formed C1–C2
barrier: 29.5 ± 0.3 kcal/mol

reactant: C/C(C=[CH2:1])=[CH:2]/C(=[CH2:3])[CH3:4]
product: CC1=C[CH2:1][CH2:3]C(=[CH2:4])[CH2:2]1
bonds: broken C4–H5; formed C1–C3, C2–H5
barrier: 80.6 ± 0.4 kcal/mol

---

reactant: CP(/[CH:2]=C/C=[CH:1]/C(F)F)[CH3:3]
product: CP1[CH:2](/C=C\[CH2:1]C(F)F)[CH2:3]1
bonds: broken C3–H4; formed C1–H4, C2–C3
barrier: 69.3 ± 0.7 kcal/mol

reactant: CP(C)/[CH:1]=C/C=C/[CH:2](F)F
product: CP(C)[CH2:1]/C=C\C=[C:2](F)F
bonds: broken C2–H3; formed C1–H3
barrier: 76.5 ± 0.7 kcal/mol

reactant: CP(/[CH:2]=C/C=[CH:1]/C(F)F)[CH3:3]
product: CP1[CH:2](/C=C/[CH2:1]C(F)F)[CH2:3]1
bonds: broken C3–H4; formed C1–H4, C2–C3
barrier: 88.7 ± 2.1 kcal/mol

reactant: CP(C)/C=[CH:1]/C=C/[CH:2](F)[F:3]
product: CP(C)C=[C:1]=C/C=[CH:2]\F.[FH:3]
bonds: broken C1–H4, C2–F3; formed F3–H4
barrier: 95.4 ± 0.7 kcal/mol